[R]CC(=O)OC with phosphaethene (addition): calculated barriers against R (gas phase, no zero-point energy; relative to separate molecules; lowest routes found; machine-learned potential, ±0.03 eV)

R = fluoromethyl: C=P.COC(=O)CCF → C=POC(CCF)OC

| R | barrier (eV) | reaction energy (eV) |
|---|---|---|
| cyclobutyl | 1.91 | -0.44 |
| H | 1.92 | -0.43 |
| 2-thienyl | 2.00 | -0.54 |
| mercapto | 2.04 | -0.52 |
| ethynyl | 2.05 | -0.56 |
| ethyl | 2.06 | -0.43 |
| fluoromethyl | 2.10 | -0.43 |